Isomers, calculated energies in kcal/mol (electronic energies, gas phase; best shapes found; machine-learned potential, ±0.6 kcal/mol)

isomer,energy
C=CC(O)C(=O)CS(C)(=O)=O,0.0
C=C[C@@]1(O)O[C@@H]1CS(C)(=O)=O,17.5
CC1OS(C)(=O)=CC(=O)C1O,18.2
CS1(=O)=CC(=O)C(O)CCO1,23.7
C=S1(=O)CC(=O)C(O)CCO1,39.4
C=CC1OS(C)(=O)(O)CC1=O,46.4
C=CC(O)C(=O)CS(=C)(=O)O,49.8

---

isomer,energy
NC1=CC=CC(F)N[SiH2]1,0.0
NC1C=CC(CF)=N[SiH2]1,9.9
N[C@H]1[SiH2]N=CC=C[C@H]1F,12.2
N[C@@H]1C=C[C@@H]2[C@H](F)N2[SiH2]1,23.8
N[C@@H]1CC=C[C@H](F)N=[SiH]1,32.2
F[C@H]1[C@H]2C[C@H]3N[C@H]3[SiH2]N21,35.7
[NH3+][C@@H]1[C-]=C[C@@H]2[C@H](F)N2[SiH2]1,90.5

---

isomer,energy
CBSNC#CC,0.0
CC1=C=[NH+]S[BH2-]C1,15.6
CC#CN[S+]1[BH2-]C1,23.8

---

isomer,energy
CCC1=NCC(=O)N1,0.0
CCC1=NC(=O)CN1,5.5
C/C=C1/NCC(=O)N1,11.2
CCC1=NCC(O)=N1,11.5
CCc1ncc(O)[nH]1,11.9
CC=C=NCC(N)=O,31.0
C=N/C(CC)=N\C=O,34.9
CC/C(N)=N/C=C=O,37.1
CCC(=N)/N=C\C=O,39.5

---

isomer,energy
O=C1CSCCC1O,0.0
C[C@@H]1SCC(=O)[C@H]1O,0.7
CC(C=O)C(=O)CS,11.7
C=CC(O)C(=O)CS,21.9
C[C@H]1[C@H](O)C(=O)[C@@H]1S,23.2
OC1=CCOC1CS,23.8
C=C/C(O)=C(\O)CS,26.7

---

isomer,energy
O=C(CO)Cc1ccncc1,0.0
OC/C(O)=C/c1ccncc1,7.4
O=C1COC2(C=CN=CC2)C1,24.0
O=C1CO[C@@H]2C=NC=C[C@H]2C1,26.0
OC[C@@H]1C=C2C=CN=C[C@H]2O1,36.5
O=C(CO)Cc1c[c-][nH+]cc1,43.0